Computed activation energies (electronic energies, gas phase; relative to separate molecules; closed-shell steps only; machine-learned potential)

reaction, barrier (kcal/mol)
CCC(O)C/C(=N\C)C(C)=O>>C=C(NC)C(C)=O.CCC=O  45.0 ± 0.8
CCC(O)C/C(=N\C)C(C)=O>>C/N=C(\C)C(C)=O.CCC=O  87.3 ± 0.8
CCC(O)C/C(=N\C)C(C)=O>>C/N=C(\CC=O)C(C)=O.CC  92.2 ± 0.8
CCC(O)C/C(=N\C)C(C)=O>>CCC(C)O/C(=N\C)C(C)=O  108.9 ± 0.8
CCOCCPCC>>C=C.CCPCCO  71.1 ± 0.6
CCOCCPCC>>C=PCC.CCOC  78.8 ± 0.6
CCOCCPCC>>C.C=PCCOCC  93.2 ± 2.1
CCOCCPCC>>CCOC(C)PCC  102.3 ± 0.6
CCC(OC(C)C)[SiH2]OC>>CCC[SiH](OC)OC(C)C  51.2 ± 0.7
CCC(OC(C)C)[SiH2]OC>>C/C=C/[SiH2]OC.CC(C)O  64.3 ± 0.7
CCC(OC(C)C)[SiH2]OC>>C.CCC(OC(C)C)[SiH]=O  90.7 ± 0.7
C[C@@H]1C[C@H]1[C@@](F)(Cl)C(=O)Br>>C[C@@H]1CC(=O)[C@](F)(Cl)[C@@H]1Br  68.5 ± 0.7
C[C@@H]1C[C@H]1[C@@](F)(Cl)C(=O)Br>>CC/C=C/C(F)(Cl)C(=O)Br  70.9 ± 2.1
C[C@@H]1C[C@H]1[C@@](F)(Cl)C(=O)Br>>CC1C/C1=C(\Cl)C(=O)Br.F  74.2 ± 0.7
C[C@@H]1C[C@H]1[C@@](F)(Cl)C(=O)Br>>CC1C=C1.O/C(Br)=C(/F)Cl  87.2 ± 0.7
C[C@@H]1C[C@H]1[C@@](F)(Cl)C(=O)Br>>C[C@@H]1C[C@H]1C(=O)[C@@](F)(Cl)Br  104.0 ± 0.8
C=CSC(=O)Cl.CSNCBr>>C=CS.CSN(CBr)C(=O)Cl  42.3 ± 0.8
CN/C=C(/Br)PO>>C/N=C/C(=P)Br.O  33.5 ± 0.5